Lowest calculated barriers found (gas phase, no zero-point energy; products apart; ±0.03 eV)

Reactions of CSSS/C=C(/C)CN

| product | reaction energy (eV) | barrier (eV) |
|---|---|---|
| C/C(C=S)=C\N.CSS | 0.71 | 1.94 |
| C=C(C=S)CN.CSS | 1.27 | 2.66 |
| CSSSCC1(C)CN1 | 0.47 | 2.92 |
| C/C=C/SSSC.C=N | 1.08 | 4.68 |

Reactions of O=C=C=C=NC1CC1=O

| product | reaction energy (eV) | barrier (eV) |
|---|---|---|
| C=c1cnc(=C=C=O)o1 | -1.41 | 0.54 |
| N#CC(=C=O)OC1=CC1 | 0.93 | 2.57 |
| C=C(C=O)N=C=C=C=O | -1.26 | 3.07 |